Calculated reactions (gas phase, no zero-point energy; relative to separate molecules; closed-shell steps only; from a machine-learned potential)

reaction, barrier (kcal/mol)
C=CC=C(C)C.NC(P)C(=O)F>>CC1(C)C=CC[C@@](F)([C@@H](N)P)O1,31.2 ± 0.8
COCC([CH+]CC(C)=O)CCl>>C[OH+]CC(/C=C/C(C)=O)CCl,1.4 ± 0.8
CC(Br)(CO)CF>>Br.C/C(=C\F)CO,50.1 ± 0.5
CC(Br)(CO)CF>>Br.C=C(CO)CF,52.1 ± 0.5
CC(Br)(CO)CF>>CC(O)(CF)CBr,54.4 ± 0.5
CC(Br)(CO)CF>>Br.C/C(=C\O)CF,55.2 ± 0.5
CC(Br)(CO)CF>>CC(F)(CO)CBr,55.5 ± 0.5
CC(Br)(CO)CF>>Br.C/C(=C/O)CF,57.6 ± 0.5
CC(Br)(CO)CF>>C=C(C)Br.C=O.F,64.9 ± 0.5
CC(Br)(CO)CF>>OCC(CF)CBr,74.2 ± 0.5
CC(Br)(CO)CF>>C=O.CC(Br)CF,98.5 ± 0.5
CO[C@@H]1CO[C@H](C)[C@H]1N>>C=C[C@@H](N)[C@@H](CO)OC,68.4 ± 0.6
CO[C@@H]1CO[C@H](C)[C@H]1N>>CC[C@@H](OC)[C@H](N)C=O,106.1 ± 2.1
C1=CC2(C1)OO2.CC1=C(S)CC1>>CC1(C2CC3(C2)OO3)CCC1=S,20.7 ± 0.8
C1=CC2(C1)OO2.CC1=C(S)CC1>>C[C@@]1([C@H]2CCC23OO3)CCC1=S,22.3 ± 0.9
C=N[C@@]1(N)N[C@H]1C>>C=CN/C(N)=N\C,36.6 ± 0.5
C=N[C@@]1(N)N[C@H]1C>>C=N[C-](N)/[NH+]=C\C,43.5 ± 2.1
C=N[C@@]1(N)N[C@H]1C>>C=NC(=N)C(C)N,43.6 ± 0.5
C=N[C@@]1(N)N[C@H]1C>>C=CC(N)(N)N=C,69.5 ± 0.5
N=NC1(CCF)CCS1>>N=[N+]=C(CCF)CC[S-],39.7 ± 2.1
N=NC1(CCF)CCS1>>FCCC1=NNSCC1,42.6 ± 2.1
N=NC1(CCF)CCS1>>N[N-]C1(CCF)CC=[S+]1,50.6 ± 2.1
N=NC1(CCF)CCS1>>C=CC1(N=N)CCS1.F,63.1 ± 0.7
CCC#CC(=O)Cl>>CCC(Cl)=C=C=O,39.8 ± 0.5
CCC#CC(=O)Cl>>CCC1=C(Cl)C1=O,43.5 ± 0.5
CCC#CC(=O)Cl>>CC=C=C=C=O.Cl,48.2 ± 0.5
CCC#CC(=O)Cl>>CC=C=C=C(O)Cl,66.6 ± 0.5
CCC#CC(=O)Cl>>C/C=C/C(Cl)=C=O,72.8 ± 0.5
CCC#CC(=O)Cl>>OC(Cl)=C=C1CC1,81.5 ± 0.5
CCC#CC(=O)Cl>>O=C=C(Cl)C1CC1,85.2 ± 0.5